Loss of hydrogen chloride, calculated barrier and reaction energy (gas phase, no zero-point energy; products apart; closed-shell steps only)

(barrier, reaction energy; kJ/mol)
- CC1(Cl)CN=C(Cl)/C1=C(\N)O → CC1=C(C(N)=O)C(Cl)=NC1.Cl: 31 ± 3, -6 ± 3
- CC1(Cl)NCCC1=O → CC1=NCCC1=O.Cl: 89 ± 2, 48 ± 2
- C[C@@H]1O[C@]1(N)Cl → CC1OC1=N.Cl: 109 ± 2, 75 ± 2
- C[C@@H](O)[C@@]1(Cl)CCO1 → C/C(O)=C1/CCO1.Cl: 179 ± 2, 96 ± 2
- CC(=O)O/C(C)=C(\N)Cl → CC(=O)OC(C)=C=N.Cl: 192 ± 3, 120 ± 3
- CC=C=C(O)C(C)Cl → C=CC(O)=C=CC.Cl: 222 ± 2, 72 ± 2
- CO[C@@]1(N)C[C@H](Cl)CC1=S → COC1(N)CC=CC1=S.Cl: 225 ± 3, 57 ± 3
- O=C1COPC1Cl → Cl.O=C1C=POC1: 227 ± 9, 2 ± 2
- C=NOC(C)C#CCCl → C=C=C=C(C)ON=C.Cl: 256 ± 3, 89 ± 3
- C/C(N)=N\[C@@H]1NCC[C@H]1Cl → C/C(N)=N\C1=CCCN1.Cl: 260 ± 3, 56 ± 3
- O[C@@]1(F)CC[C@@]1(Cl)CCl → Cl.OC1(F)CC=C1CCl: 281 ± 3, 94 ± 3
- C[C@@H]1C[C@]1(Cl)CC=N → CC1=C(CC=N)C1.Cl: 287 ± 2, 164 ± 2
- NC1(Cl)CCCCC1=O → Cl.NC1=CCCCC1=O: 294 ± 3, 59 ± 3